Easiest reactions found, calculated (gas phase, no zero-point energy; products apart; ±3 kJ/mol)

NCc1ccc(Cl)[nH]1

| product | reaction energy (kJ/mol) | barrier (kJ/mol) | kind |
|---|---|---|---|
| NCC1C=CC(Cl)=N1 | +48 | 214 | [1,5] hydrogen shift |
| NCC1=NC(Cl)C=C1 | +59 | 225 | [1,5] hydrogen shift |
| Cl[C@@H]1C=C[C@]2(CN2)N1 | +135 | 346 |  |
| ClC1=CCC2(CN2)N1 | +142 | 348 |  |
| N/C=C1/C=CC(Cl)N1 | +45 | 369 | [1,5] hydrogen shift |

CC(C)(C)c1ccc[nH]1

| product | reaction energy (kJ/mol) | barrier (kJ/mol) | kind |
|---|---|---|---|
| CC(C)(C)C1=NCC=C1 | +50 | 201 | [1,5] hydrogen shift |
| CC(C)(C)C1C=CC=N1 | +63 | 201 | [1,5] hydrogen shift |
| CC(C)(C)C1=CC[C]N1 | +204 | 271 | [1,2] hydrogen shift |
| CC1(C)CC12C=CCN2 | +149 | 357 |  |
| CC(C)(C)C1=CC=[C-][NH2+]1 | +314 | 379 | [1,2] hydrogen shift |
| C=C=CC(=N)C(C)(C)C | +180 | 463 |  |

COCc1ccc(SC)[nH]1

| product | reaction energy (kJ/mol) | barrier (kJ/mol) | kind |
|---|---|---|---|
| C=C1C=CC(SC)=N1.CO | +78 | 207 | loss of methanol |
| COCC1C=CC(SC)=N1 | +42 | 209 | [1,5] hydrogen shift |
| C=C1CC=C(SC)N1.C=O | +121 | 250 | loss of formaldehyde |
| COC[C@@H]1C=C[C@@]2(CS2)N1 | +85 | 341 |  |
| COCC=C=CC(=N)SC | +162 | 426 |  |